Calculated relative energies of isomers, kcal/mol (electronic energies, gas phase; best shapes found; ±0.7 kcal/mol)

| isomer | energy |
|---|---|
| C[C@H]1OCC(=N)[C@@H](O)C1=O | 0.0 |
| C=C[C@]1(CO)NC(=O)[C@@H]1O | 9.8 |
| C[C@H]1OC[C@]12NC(=O)[C@@H]2O | 18.7 |